Lowest calculated barriers found (electronic energies, gas phase; relative to separate molecules; from a machine-learned potential, ±0.7 kcal/mol)

# CC/C(=N/N)C1(C)CO1

| product | reaction energy (kcal/mol) | barrier (kcal/mol) | kind |
|---|---|---|---|
| CC/C(N=N)=C(\C)CO | -3.4 | 28.2 |  |

---

# CCC(Cl)=C=O.CCC(N)(S)S

| product | reaction energy (kcal/mol) | barrier (kcal/mol) | kind |
|---|---|---|---|
| CC/C(Cl)=C(/O)SC(N)(S)CC | -27.4 | 26.3 | addition |